Isomers by computed energy, kcal/mol (gas phase, no zero-point energy; best shapes found; ±0.6 kcal/mol)

| isomer | energy |
|---|---|
| C[C@]12NCC(=S)[C@H]1S2 | 0.0 |
| C=C1NCC(=S)CS1 | 6.3 |
| C=C(S)C1CC(=N)S1 | 7.5 |
| C=C1NCC(S)=CS1 | 8.1 |
| C=CNCC(=S)C=S | 23.9 |
| C=C=NCC(S)C=S | 31.1 |